O=S=O with 5 partners: lowest calculated barriers found (gas phase, no zero-point energy; relative to the pair in contact; products in contact; from a machine-learned potential, ±1.8 kJ/mol)

| partner | products | barrier (kJ/mol) | reaction energy (kJ/mol) |
|---|---|---|---|
| borohydride | [BH3-]O[SH]=O | 97 | -57 |
| methoxymethyl cation | C[O+]1COS1=O | 106 | 98 |
| acetylium | CC12OS1(=O)=[O+]2 | 118 | 86 |
| protonated formaldehyde | O=[SH]OC=[OH+] | 173 | 27 |
| nitronium | N#[O+].O=S(=O)=O | 219 | -51 |